Computed reactions, easiest found (gas phase, no zero-point energy; reactants and products apart; machine-learned potential, ±0.6 kcal/mol)

{
 "reactant": "CNC(C)(C=O)C=O",
 "reactions_kcal_mol": [
  {
   "product": "C/C(C=O)=C/O.C=N",
   "barrier": 53.4,
   "reaction_energy": 12.1
  },
  {
   "product": "CN1[C@H](O)[C@@]1(C)C=O",
   "barrier": 56.5,
   "reaction_energy": 14.2
  },
  {
   "product": "C=O.CNC(C)=C=O",
   "barrier": 64.7,
   "reaction_energy": 34.9,
   "type": "loss of formaldehyde"
  },
  {
   "product": "C=C(C=O)NC.C=O",
   "barrier": 69.7,
   "reaction_energy": 19.1,
   "type": "loss of formaldehyde"
  }
 ]
}

---

{
 "reactant": "OCC(O)Br.O[SiH2]S",
 "reactions_kcal_mol": [
  {
   "product": "O[C@H](Br)CO[Si@H](O)S.[H][H]",
   "barrier": 35.3,
   "reaction_energy": -20.7
  }
 ]
}